Easiest computed reactions found for C=CC1CC1, by partner (gas phase, no zero-point energy; relative to the pair in contact; products in contact; closed-shell steps only; from a machine-learned potential)

| partner | products | barrier (kcal/mol) | reaction energy (kcal/mol) |
|---|---|---|---|
| dihydrogen phosphate | C/C=C\CCOP(=O)([O-])O | 45 ± 1 | -15 ± 1 |
| ammonium | C[CH+]C1CC1.N | 16 ± 1 | 14 ± 1 |
| methaniminium | NCC[CH+]C1CC1 | 2 ± 1 | 1 ± 1 |
| chloride | C=C[CH-]CCCl | 38 ± 1 | 37 ± 1 |
| bromide | C=C[CH-]CCBr | 58 ± 2 | 43 ± 1 |